[1,5] hydrogen shift: 15 computed examples (gas phase, electronic energies; closed-shell steps only; machine-learned potential)

reaction energy, barrier in kJ/mol
N=CC1=C(N)CO1>>N/C=C1/OC=C1N  36 ± 2  378 ± 2
NC(=O)C1NC(=O)NC1=O>>[NH2+]=C(O)C1NC(=O)N=C1[O-]  161 ± 3  229 ± 3
C=CC#CCCN>>CC=C=C=CCN  35 ± 2  303 ± 2
CC#C/C(O)=N/C(=C\Cl)CN>>CC#CC(=O)/N=C(/CN)CCl  -11 ± 3  148 ± 3
CC(=S)C(=C\O)/C(=C/N)CCl>>C/C(S)=C(C=O)\C(=C\N)CCl  10 ± 3  23 ± 3
C=C1C2=C(C)CC1OC2>>C=C1CC2OCC1=C2C  92 ± 9  242 ± 9
C=C(O)/C(=C/N)OC>>CO/C(C=N)=C(/C)O  -17 ± 2  313 ± 3
Cc1ooc(=O)c1C=O>>C=c1ooc(=O)/c1=C/O  75 ± 2  146 ± 2
CC1=C(C)C2CC=C1O2>>C=C1C(C)=C2CCC1O2  -65 ± 2  237 ± 2
CC(C)=NC1=CC1C>>C=C(C)/N=C1/CC1C  -44 ± 2  251 ± 3
BC(C)C(=C)/C=C\C>>BC(C)/C(C)=C/C=C  7 ± 2  164 ± 2
COC(=N)/C(O)=C(\N)ON>>CO/C(N)=C(\O)C(=N)ON  12 ± 3  61 ± 3
CCC1=C(C)C=CC1O>>CCC1=C(O)CC=C1C  -26 ± 2  126 ± 2
C=C(Cl)C1=C(N=O)CC1>>C=C(Cl)C1=CC/C1=N\O  -65 ± 9  290 ± 9
CCC(C)/N=N\C(=S)OF>>CC/C(C)=N\N=C(/S)OF  -51 ± 3  121 ± 3